Lowest calculated barriers found (gas phase, electronic energies; reactants and products apart; closed-shell steps only)

C1=NC=NCC1.ClCSN1C=CO1

| product | barrier (kcal/mol) | reaction energy (kcal/mol) | kind |
|---|---|---|---|
| ClCSN1CC(C2N=CCC=N2)O1 | 33.3 ± 0.9 | -31.1 ± 0.9 | addition |

* * *

C=CC(=C)OC.CCC(=O)F

| product | barrier (kcal/mol) | reaction energy (kcal/mol) | kind |
|---|---|---|---|
| CCC1(F)CC=C(OC)CO1 | 38.6 ± 0.8 | -14.3 ± 0.8 | [4+2] cycloaddition |
| C=C(OC)C(C)O/C(F)=C/C | 43.6 ± 0.8 | +11.2 ± 0.8 | addition |
| C=C[C@@](C)(OC)[C@@H](C)C(=O)F | 49.5 ± 2.2 | -14.4 ± 0.8 | addition |

* * *

CC(=O)CC1CCCN1O

| product | barrier (kcal/mol) | reaction energy (kcal/mol) | kind |
|---|---|---|---|
| CC(=O)CC1=NCCC1.O | 61.6 ± 0.7 | -28.4 ± 0.7 | loss of water |
| C/C(O)=C/C1CCCN1O | 75.0 ± 0.7 | +7.5 ± 0.7 | [1,3] hydrogen shift |
| CC(=O)CC1(O)CCCN1 | 80.4 ± 0.7 | -38.5 ± 0.7 |  |
| CC(=O)ON1CCCC1C | 83.6 ± 0.7 | -8.8 ± 0.7 |  |

* * *

NNC1=C(O)NC1

| product | barrier (kcal/mol) | reaction energy (kcal/mol) | kind |
|---|---|---|---|
| N.N=C1CNC1=O | 24.9 ± 0.5 | -41.7 ± 0.5 | loss of ammonia |
| C=C(NN)C(=N)O | 28.3 ± 0.5 | -32.9 ± 0.5 | ring opening |
| NCC(=C=O)NN | 51.3 ± 0.5 | -11.4 ± 0.5 |  |
| N/N=C1/CNC1=O.[H][H] | 68.8 ± 0.5 | -6.9 ± 0.5 | loss of hydrogen |

* * *

COCCC(=O)F

| product | barrier (kcal/mol) | reaction energy (kcal/mol) | kind |
|---|---|---|---|
| C=CC(=O)F.CO | 57.4 ± 0.5 | +16.8 ± 0.5 | loss of methanol |
| COCC=C=O.F | 62.5 ± 0.5 | +31.7 ± 0.5 | loss of hydrogen fluoride |
| F.O=C1CCOC1 | 70.4 ± 0.5 | +9.9 ± 0.5 | loss of hydrogen fluoride |
| COC/C=C(/O)F | 79.2 ± 0.5 | +24.6 ± 0.5 | [1,3] hydrogen shift |
| F.[CH]OCCC=O | 81.9 ± 0.5 | +77.9 ± 0.5 | loss of hydrogen fluoride |
| COC(=O)CCF | 85.1 ± 0.5 | -5.8 ± 0.5 |  |
| OC1(F)CCOC1 | 85.1 ± 0.5 | +2.0 ± 0.5 |  |
| COC1CC1=O.F | 85.2 ± 0.5 | +55.3 ± 0.5 | loss of hydrogen fluoride |
| C.O=CCC(=O)F | 90.8 ± 2.1 | +2.1 ± 0.5 | loss of methane |
| COCCF.[C-]#[O+] | 95.5 ± 0.5 | +21.7 ± 0.5 | loss of carbon monoxide |
| C=COC.O[C]F | 95.7 ± 0.5 | +71.0 ± 0.5 |  |

* * *

N.O=C(F)Cc1ccc(C(F)(F)F)cc1

| product | barrier (kcal/mol) | reaction energy (kcal/mol) | kind |
|---|---|---|---|
| F.NC(=O)Cc1ccc(C(F)(F)F)cc1 | 21.8 ± 1.1 | -7.9 ± 1.1 |  |
| NC1(CC(=O)F)C=CC(C(F)(F)F)=CC1 | 65.1 ± 1.1 | +15.0 ± 1.1 | addition |

* * *

C1=CCC=C1.CC(C)CC(=O)F

| product | barrier (kcal/mol) | reaction energy (kcal/mol) | kind |
|---|---|---|---|
| CC(C)CC(O)(F)C1C=CC=C1 | 37.7 ± 0.8 | -4.1 ± 0.8 | addition |
| CC(C)[C@@H](C(=O)F)[C@H]1C=CCC1 | 51.2 ± 0.8 | -17.2 ± 0.8 | addition |

* * *

OCN[C@@H]1COC[C@@H](S)C1=S

| product | barrier (kcal/mol) | reaction energy (kcal/mol) | kind |
|---|---|---|---|
| C=O.N[C@@H]1COC[C@@H](S)C1=S | 46.5 ± 0.8 | +13.8 ± 0.8 | loss of formaldehyde |
| N=CO.SC1=CCOCC1S | 47.6 ± 0.8 | +1.4 ± 0.8 |  |
| C=N[C@@H]1COC[C@@H](S)C1=S.O | 55.5 ± 0.8 | +10.4 ± 0.8 | loss of water |
| C=C(S)C(=S)C(CO)NCO | 56.9 ± 0.8 | +6.5 ± 0.8 |  |
| OCNC1=C([S-])C(S)C[OH+]C1 | 57.4 ± 0.8 | +35.3 ± 0.8 | hydrogen shift |
| OCN[C@@H]1C=[O+]C[C@@H](S)[C@@H]1[S-] | 63.0 ± 0.8 | +43.7 ± 0.8 | hydrogen shift |
| OCN1[C@@H]2COC[C@@H](S)[C@@]21S | 66.4 ± 2.1 | +14.1 ± 0.8 |  |
| COCC(NCO)C(=S)C=S | 100.2 ± 0.8 | +19.9 ± 0.8 |  |

* * *

CN.CN(C)CC(=O)F

| product | barrier (kcal/mol) | reaction energy (kcal/mol) | kind |
|---|---|---|---|
| CNC(=O)CN(C)C.F | 12.5 ± 0.6 | -15.3 ± 0.6 |  |
| CNC(O)(F)CN(C)C | 30.6 ± 0.6 | -10.6 ± 0.6 | addition |
| CF.CN(C)CC(N)=O | 67.7 ± 0.6 | -6.9 ± 0.6 |  |
| CN(C)C.CNC(=O)F | 70.0 ± 0.7 | -11.9 ± 0.6 |  |

* * *

C#CCC(=O)F.C=[N+](C)[O-]

| product | barrier (kcal/mol) | reaction energy (kcal/mol) | kind |
|---|---|---|---|
| CN1CC=C(CC(=O)F)O1 | 10.8 ± 0.7 | -48.6 ± 0.7 | [3+2] cycloaddition |
| C#CCC(O)(F)C[N+](=C)[O-] | 26.1 ± 0.8 | -13.7 ± 0.7 | addition |

* * *

C[BH-]1C(C(C)(N)Cl)[NH+]1S

| product | barrier (kcal/mol) | reaction energy (kcal/mol) | kind |
|---|---|---|---|
| C[BH-](S)/[NH+]=C/C(C)(N)Cl | 36.3 ± 0.6 | -25.5 ± 0.6 |  |

* * *

C=C(F)C#CF.O=NC1OC1=O

| product | barrier (kcal/mol) | reaction energy (kcal/mol) | kind |
|---|---|---|---|
| O=N[C@@H]1O[C@]12CC(F)=C=C(F)O2 | 28.5 ± 0.8 | -25.7 ± 0.8 | [4+2] cycloaddition |
| O=N[C@@H]1O[C@@]12CC(F)=C=C(F)O2 | 29.0 ± 0.9 | -23.9 ± 0.8 | [4+2] cycloaddition |
| O=N[C@@H]1O[C@]12OCC(F)=C=C2F | 31.4 ± 0.9 | -12.9 ± 0.8 | [4+2] cycloaddition |